[2+2] cycloaddition, calculated (gas phase, no zero-point energy; relative to separate molecules; machine-learned potential, ±0.6 kcal/mol)

(barrier, reaction energy; kcal/mol)
- BO.FCN=C=S → FC/N=C1\[OH+][BH2-]S1: 25.5, 15.6
- C=P.S=C=NCCCl → S=C1CPN1CCCl: 31.5, -31.3
- C=CN(C)C.CN=C=S → C/N=C1\CC(N(C)C)S1: 23.4, -9.3
- C=P.FCCN=C=S → FCCN1PCC1=S: 31.7, -30.1
- C=CN(C)C.FCCN=C=S → CN(C)C1C/C(=N\CCF)S1: 21.1, -11.8
- C=CO.FCN=C=S → OC1CS/C1=N/CF: 49.7, -12.5
- C#N.FC(F)CN=C=S → FC(F)C/N=C1\N=CS1: 53.4, 9.2
- C#N.S=C=NCCl → ClC/N=C1\N=CS1: 48.6, 10.3
- C=CC(=C)OC.S=C=NCBr → C=CC1(OC)CC(=S)N1CBr: 21.4, -14.3
- C=P(C)(C)C.CN=C=S → CN1C(=S)CP1(C)(C)C: 6.4, -30.1
- BO.S=C=NCBr → S=C1[OH+][BH2-]N1CBr: 13.4, 5.1
- C=P(C)(C)C.CN=C=S → CN1CP(C)(C)(C)C1=S: 52.1, -7.1